Loss of acetone, calculated barrier (gas phase, no zero-point energy; closed-shell steps only; ±3 kJ/mol)

(barrier; kJ/mol)
CC=C=C(F)OC(C)C | CC(C)=O.CCC#CF | 223
C/C=C(/OC)OC(C)(C)Br | C/C=C(\Br)OC.CC(C)=O | 228
C[C@H](S)[C@@](C)(N)C(C)(C)O | CC(C)=O.C[C@@H](N)[C@H](C)S | 371
C[C@H]1C[C@H](C(C)(C)O)O1 | CC(C)=O.CC1CCO1 | 379